Calculated reactions and barriers (gas phase, electronic energies; reactants and products apart; ±3 kJ/mol)

CCC/C(=C/[CH2:2][NH2:3])[CH3:1]>>CCCC(C=[CH2:2])=[CH2:1].[NH3:3]
broken C1–H4, C2–N3; formed N3–H4
Ea = 227 kJ/mol; ΔE = 48 kJ/mol

CC[CH2:1]/C(C)=C/[CH2:2][NH2:3]>>CC/[CH:1]=C(\C)C=[CH2:2].[NH3:3]
broken C1–H4, C2–N3; formed N3–H4
Ea = 323 kJ/mol; ΔE = 41 kJ/mol

CCC/[C:1](C)=[CH:2]/C[NH2:3]>>CCC[C@@H:1](C)[C@@H:2]1C[NH:3]1
broken N3–H4; formed C1–H4, C2–N3
Ea = 340 kJ/mol; ΔE = 43 kJ/mol

* * *

C1SC[C:2]1=[CH2:1].CP(F)C[S:3][NH2:4]>>CP(F)C[S:3][C:2]1([CH2:1][NH2:4])CSC1
broken S3–N4; formed C1–N4, C2–S3
Ea = 204 kJ/mol; ΔE = -127 kJ/mol

C1SC[C:2]1=[CH2:1].CP(F)CS[NH2:3]>>CP(F)CS[NH:3][C:2]1([CH3:1])CSC1
broken N3–H4; formed C1–H4, C2–N3
Ea = 231 kJ/mol; ΔE = -100 kJ/mol

C1SC[C:2]1=[CH2:1].CP(F)[CH2:3]SN>>CP(F)[CH:3](SN)[C:2]1([CH3:1])CSC1
broken C3–H4; formed C1–H4, C2–C3
Ea = 333 kJ/mol; ΔE = -108 kJ/mol

* * *

CCSC(=[O:1])[O:2][CH:3](C)[OH:4]>>CCSC([OH:1])=[O:2].C[CH:3]=[O:4]
broken O2–C3, O4–H5; formed O1–H5
Ea = 91 kJ/mol; ΔE = 60 kJ/mol

CCSC(=[O:1])[O:2][CH:3](O)[CH3:4]>>CCSC([OH:1])=[O:2].O[CH:3]=[CH2:4]
broken O2–C3, C4–H5; formed O1–H5
Ea = 202 kJ/mol; ΔE = 98 kJ/mol